Calculated reaction energies (gas phase, no zero-point energy; products apart; closed-shell steps only; ±0.7 kcal/mol)

Reactions of CN(C)c1cc(CN)n[nH]1
→ CN(C)C1=CC2(CN2)NN1: reaction energy 43.5 kcal/mol
→ C=N.CN(C)c1ccn[nH]1: reaction energy 24.4 kcal/mol
Reactions of Nc1cc(C2CCC2)n[nH]1
→ Nc1cc(C2CCC2)[nH]n1: reaction energy -2.1 kcal/mol  ([1,5] hydrogen shift)
→ [NH3+]c1cc(C2CCC2)[n-]n1: reaction energy 40.2 kcal/mol  ([1,3] hydrogen shift)
→ [NH-]C1=CC(C2CCC2)=N[NH2+]1: reaction energy 39.2 kcal/mol  ([1,3] hydrogen shift)
→ C=C(CC)c1cc(N)[nH]n1: reaction energy -8.0 kcal/mol
Reactions of FC(F)(F)c1cc[nH]n1
→ FC(F)(F)c1ccn[nH]1: reaction energy 1.4 kcal/mol  ([1,5] hydrogen shift)
→ FC(F)(F)C1=CCN=N1: reaction energy 28.4 kcal/mol  ([1,5] hydrogen shift)
→ N=CC=C=NC(F)(F)F: reaction energy 30.8 kcal/mol
Reactions of FC(F)(F)Oc1ccn[nH]1
→ FC(F)(F)Oc1cc[nH]n1: reaction energy -3.0 kcal/mol  ([1,5] hydrogen shift)
→ FC(F)(F)OC1C=CN=N1: reaction energy 29.0 kcal/mol  ([1,5] hydrogen shift)
→ Fc1ccn[nH]1.O=C(F)F: reaction energy 11.0 kcal/mol
→ N=C=CC(=N)OC(F)(F)F: reaction energy 15.4 kcal/mol